Calculated reactions, lowest barriers found (gas phase, electronic energies; products apart, ions in contact; closed-shell steps only; from a machine-learned potential)

{
  "reactant": "C=C/C=C/C(OCOC)=[O+]/C",
  "reactions_kj_mol": [
    {
      "product": "C=C/C=C/C(OC)=[O+]/C.C=O",
      "barrier": 294,
      "reaction_energy": 61,
      "error": 2,
      "type": "loss of formaldehyde"
    }
  ]
}

{
  "reactant": "CC1=NC[C@H](CO)[C@@H](C)O1",
  "reactions_kj_mol": [
    {
      "product": "C/C=C/CO.C=NC(C)=O",
      "barrier": 214,
      "reaction_energy": 140,
      "error": 3,
      "type": "retro-[4+2] cycloaddition"
    },
    {
      "product": "C=CC(CO)CNC(C)=O",
      "barrier": 247,
      "reaction_energy": 7,
      "error": 3
    },
    {
      "product": "C=C=NC[C@H](CO)[C@@H](C)O",
      "barrier": 301,
      "reaction_energy": 141,
      "error": 3
    },
    {
      "product": "C=O.CC1=NCCC(C)O1",
      "barrier": 402,
      "reaction_energy": 80,
      "error": 3,
      "type": "loss of formaldehyde"
    }
  ]
}

{
  "reactant": "CC(Cl)(Cl)SCF",
  "reactions_kj_mol": [
    {
      "product": "C=C(Cl)SCF.Cl",
      "barrier": 192,
      "reaction_energy": 66,
      "error": 2,
      "type": "loss of hydrogen chloride"
    },
    {
      "product": "CC(Cl)(CF)SCl",
      "barrier": 280,
      "reaction_energy": -13,
      "error": 2
    },
    {
      "product": "C=S.CC(F)(Cl)Cl",
      "barrier": 353,
      "reaction_energy": 85,
      "error": 9
    }
  ]
}